Easiest reactions found, calculated (electronic energies, gas phase; relative to separate molecules; products apart, ions in contact; closed-shell steps only; machine-learned potential)

# C/N=C1\NC1F.C=CCCCS

| product | barrier (eV) | reaction energy (eV) | kind |
|---|---|---|---|
| C[C@@H](CCCS)N(C)C1=N[C@@H]1F | 1.40 ± 0.04 | -1.51 ± 0.04 | addition |
| C=N[C@@]1(CCCCCS)N[C@@H]1F | 1.48 ± 0.04 | -1.49 ± 0.04 | addition |

# CC(C)(F)C1COCN1

| product | barrier (eV) | reaction energy (eV) | kind |
|---|---|---|---|
| C=C(C)C1COCN1.F | 2.59 ± 0.03 | 0.84 ± 0.03 | loss of hydrogen fluoride |
| CC(C)=C1COCN1.F | 2.80 ± 0.03 | 0.65 ± 0.03 | loss of hydrogen fluoride |
| C=NC(CO)C(C)(C)F | 2.87 ± 0.03 | 0.36 ± 0.03 |  |
| C1=NCOC1.CC(C)F | 4.59 ± 0.03 | 0.82 ± 0.03 |  |

# C=CCCBN.CC(N)CS

| product | barrier (eV) | reaction energy (eV) | kind |
|---|---|---|---|
| CC(N)CSCCCCBN | 2.30 ± 0.03 | -0.93 ± 0.03 | addition |
| C[C@@H](CS)N[C@@H](C)CCBN | 2.36 ± 0.03 | -0.79 ± 0.03 | addition |
| CC(CS)NCCCCBN | 2.56 ± 0.03 | -0.72 ± 0.03 | addition |

# N=C1C[C@H]2C[C@@H]1C2

| product | barrier (eV) | reaction energy (eV) | kind |
|---|---|---|---|
| C=CCC(=N)C=C | 2.65 ± 0.09 | 0.23 ± 0.02 |  |
| CC1CC=CC1=N | 3.02 ± 0.09 | -0.71 ± 0.02 |  |
| NC1=C2CC(C1)C2 | 3.52 ± 0.02 | 2.71 ± 0.02 | [1,3] hydrogen shift |
| N[C@@]12C[C@H]3C[C@@H]1[C@H]32 | 3.82 ± 0.09 | 1.38 ± 0.02 |  |
| C[C@H]1C[C@@H](C#N)C1 | 3.90 ± 0.02 | -0.43 ± 0.02 |  |
| N#CCC1CCC1 | 3.97 ± 0.02 | -0.36 ± 0.02 |  |

# CC[C@@H]1N(N)[C@@]1(C)Cl

| product | barrier (eV) | reaction energy (eV) | kind |
|---|---|---|---|
| C/C=C/C(C)(Cl)NN | 2.43 ± 0.02 | -0.56 ± 0.02 |  |
| C=C(Cl)C(CC)NN | 2.56 ± 0.03 | -0.18 ± 0.02 |  |
| CC[C-]1N([NH3+])C1(C)Cl | 2.72 ± 0.02 | 2.60 ± 0.03 | [1,3] hydrogen shift |
| CC[C@@H]1N2[NH2+][C@]12C.[Cl-] | 2.82 ± 0.03 | 2.35 ± 0.02 | loss of chloride |

# CCN(C)O/C(C)=N/Cl

| product | barrier (eV) | reaction energy (eV) | kind |
|---|---|---|---|
| C/C=N/C.CC(=O)NCl | 1.29 ± 0.03 | -1.23 ± 0.03 |  |
| C=NCC.CC(=O)NCl | 1.31 ± 0.03 | -1.05 ± 0.03 |  |
| C/C(O)=N\Cl.C=NCC | 2.32 ± 0.03 | -0.92 ± 0.03 |  |

# C1#[N+][CH-]CO1

| product | barrier (eV) | reaction energy (eV) | kind |
|---|---|---|---|
| C=CN=C=O | 0.74 ± 0.02 | -2.45 ± 0.02 | ring opening |
| CC#N.[C-]#[O+] | 1.54 ± 0.09 | -2.57 ± 0.02 | loss of carbon monoxide |
| [C]1CO[C]N1 | 3.22 ± 0.02 | 0.77 ± 0.02 | [1,2] hydrogen shift |

# OC1=NC2=NCC1C2

| product | barrier (eV) | reaction energy (eV) | kind |
|---|---|---|---|
| C=NC1=NC(O)=CC1 | 0.91 ± 0.02 | -2.56 ± 0.03 | ring opening |
| O=C1NC2=NCC1C2 | 1.84 ± 0.02 | -0.66 ± 0.03 | [1,3] hydrogen shift |
| O[C@@H]1N=C2C[C@H]1C=N2 | 2.46 ± 0.02 | 0.41 ± 0.03 | [1,5] hydrogen shift |
| O=C1N=C2CC1CN2 | 2.70 ± 0.02 | -0.89 ± 0.02 | [1,5] hydrogen shift |

# FC(S)(Br)COS

| product | barrier (eV) | reaction energy (eV) | kind |
|---|---|---|---|
| Br.FC(=S)COS | 1.72 ± 0.02 | 0.56 ± 0.02 | loss of hydrogen bromide |
| OCC(F)(Br)SS | 1.86 ± 0.02 | -1.11 ± 0.02 |  |
| F.S=C(Br)COS | 2.11 ± 0.02 | 0.41 ± 0.02 | loss of hydrogen fluoride |
| F.SO/C=C(\S)Br | 2.75 ± 0.02 | 0.54 ± 0.02 | loss of hydrogen fluoride |
| COS.FC(=S)Br | 3.68 ± 0.02 | 0.88 ± 0.02 |  |

# C=CC(C#CO)(C=C)CC

| product | barrier (eV) | reaction energy (eV) | kind |
|---|---|---|---|
| C=C[C@@]1(CC)C(=C=O)[C@@H]1C | 1.67 ± 0.02 | -0.91 ± 0.02 |  |
| C=C.C=CC(=C=CO)C=C | 2.34 ± 0.02 | 0.61 ± 0.02 | loss of ethylene |
| C=CC(C=C)(C=C=O)CC | 2.64 ± 0.02 | -1.29 ± 0.02 |  |
| C=C.C=CC(=C=C=O)CC | 3.30 ± 0.02 | 0.05 ± 0.02 | loss of ethylene |

# COCCC(C)=O.[CH2-][S+](C)C

| product | barrier (eV) | reaction energy (eV) | kind |
|---|---|---|---|
| COCCC(C)([O-])C[S+](C)C | 0.50 ± 0.03 | -0.24 ± 0.03 | addition |

# C/C=C1\CCS1.OC#C/N=C\Br

| product | barrier (eV) | reaction energy (eV) | kind |
|---|---|---|---|
| C[C@H]1[C@@]2(CCS2)[C@]1([C]O)/N=C\Br | 1.34 ± 0.04 | -0.16 ± 0.04 | [2+1] cycloaddition |